C[Si](C)(C)CCl with 12 partners: lowest computed barriers found (gas phase, electronic energies; reactants and products apart; closed-shell steps only)

| partner | products | barrier (eV) | reaction energy (eV) |
|---|---|---|---|
| hydrogen chloride | C.C[Si](C)(Cl)CCl | 1.62 ± 0.02 | -1.24 ± 0.02 |
| cyclopentadiene | C[Si](C)(CCl)CC1CC=CC1 | 3.86 ± 0.04 | -0.68 ± 0.03 |
| water | C.C[Si](C)(O)CCl | 2.16 ± 0.02 | -1.13 ± 0.02 |
| hydrogen sulfide | CCl.C[Si](C)(C)S | 2.48 ± 0.02 | -0.71 ± 0.02 |
| acetic acid | CC(O)(CCl)O[Si](C)(C)C | 2.47 ± 0.03 | -1.00 ± 0.03 |
| pyrrole | C[Si](C)(C)Cc1ccc[nH]1.Cl | 2.40 ± 0.03 | -0.41 ± 0.03 |
| hydrogen fluoride | C.C[Si](C)(F)CCl | 1.70 ± 0.02 | -1.60 ± 0.02 |
| ethanol | C.CCO[Si](C)(C)CCl | 2.01 ± 0.03 | -1.16 ± 0.03 |
| formic acid | C.C[Si](C)(CCl)OC=O | 2.05 ± 0.03 | -1.11 ± 0.03 |
| isoprene | C/C=C(/C)CC[Si](C)(C)CCl | 2.48 ± 0.09 | -0.80 ± 0.03 |
| N,N-dimethylvinylamine | CN(C)C(Cl)CC[Si](C)(C)C | 2.47 ± 0.03 | -1.14 ± 0.03 |
| boron trifluoride | C[Si](C)(CCl)CB(F)F.F | 2.35 ± 0.03 | 1.15 ± 0.03 |